Isomers, calculated energies in kcal/mol (gas phase, no zero-point energy; best shapes found)

CC1C=NN(C)C1=C=S < C=NN1CC1(C)C=C=S < C/N=N\CC(C)=C=C=S < C=C(C#CS)C/N=N\C < CN1SC#CC2(C)CN12
0.0, 28.1 ± 0.7, 31.5 ± 0.6, 37.5 ± 0.7, 72.8 ± 0.6

---

O=C1N[SiH](O)CO1 < O=C=N[SiH](O)CO < N=C1OC[SiH](O)O1 < OC1=N[SiH](O)CO1 < O=CN[SiH](O)C=O < [O-][SiH]1COC(O)=[NH+]1
0.0, 5.6 ± 0.5, 11.6 ± 0.5, 14.9 ± 0.5, 19.1 ± 0.5, 40.4 ± 0.5

---

CC1=C(C)C(=O)CO1 < Cc1occ(O)c1C < C=C1OCC(O)=C1C < Cc1[oH+][c-]c(O)c1C
0.0, 8.4 ± 0.3, 17.1 ± 0.3, 95.6 ± 0.3

---

COC1(C)CCBO1 < C=C(CCBO)OC < CCC1(OC)CBO1 < C[OH+][BH-]1CCC(=O)C1 < COC1(O)CBCC1
0.0, 12.6 ± 0.6, 18.5 ± 0.6, 31.9 ± 0.6, 35.0 ± 0.6

---

O=C1CCCOC1=O < C=CCC(=O)C(=O)O < C=CCC1(O)OC1=O
0.0, 2.9 ± 0.3, 31.1 ± 0.3

---

C=C(CC=O)C(C)=S < C=C=C(C)SCC=O < CC#CCCOC=S < CC#CCOCC=S < C=C=C(C)SC1CO1
0.0, 18.3 ± 0.6, 20.8 ± 0.6, 39.4 ± 0.6, 42.0 ± 0.6

---

C=C(OP)C(C)CC ≈ CC/C=C(\CC)OP < C=CCC(CC)OP < CC[C@@]1(OP)C[C@H]1C
0.0, 0.0, 3.6 ± 0.6, 8.2 ± 0.6

---

C=C(C)C(C)Br < CC(C)=C(C)Br < C=CC(C)(C)Br < CC(C)/C=C\Br < CC(C)/C=C/Br < C[C@@H]1C[C@@]1(C)Br < CC1(C)CC1Br
0.0, 0.2 ± 0.4, 0.9 ± 0.4, 4.0 ± 0.4, 4.4 ± 0.4, 9.2 ± 0.4, 9.4 ± 0.4

---

CC1N=C(/N=C/O)C=C1F < C/C=N/C(=C=CF)/N=C/O < C=NC(=C=C(O)F)/N=C/C < C/C=N/C1=C=C(F)OCN1 < C/C=N/C(C#CF)=N/CO < C=CN1C(=C/F)/C1=N\CO
0.0, 42.0 ± 0.7, 53.0 ± 0.7, 53.1 ± 0.7, 66.5 ± 0.7, 76.9 ± 0.7

---

CC1(C=O)CCCC1=S < C=CCC(=S)/C(C)=C\O < C[C@@]12CCC=C1S[C@@H]2O < C/C(C=O)=C\CCC=S < C/C(C=O)=C/CCC=S
0.0, 16.6 ± 0.6, 18.7 ± 0.6, 18.8 ± 0.6, 21.2 ± 0.6